Loss of acetone: 6 computed examples (gas phase, no zero-point energy; products apart; machine-learned potential, ±0.6 kcal/mol)

barrier, reaction energy in kcal/mol
C/C=C(/CN)OC(C)(C)O>>CC(C)=O.CCC(=O)CN  33.8  -0.8
CC(C)(O)N=C=CO>>CC(C)=O.N=C=CO  49.0  12.1
CC(C)(O)N=C=CO>>CC(C)=O.N#CCO  22.3  -17.1
C/C=C(\C=O)CC(C)(C)O>>C=C(C=O)CC.CC(C)=O  49.7  11.4
COC(N)(C#CF)C(C)(C)O>>CC(C)=O.COC(N)=C=CF  45.1  -7.3
C/C=C(/CN)OC(C)(C)O>>C/C=C(\O)CN.CC(C)=O  45.2  7.6